Lowest calculated barriers found (electronic energies, gas phase; reactants and products apart; closed-shell steps only; from a machine-learned potential)

Start: CC1=NC(=O)S1

| product | barrier (kcal/mol) | reaction energy (kcal/mol) | kind |
|---|---|---|---|
| CC(=S)N=C=O | 2.6 ± 0.4 | -10.5 ± 0.4 | ring opening |
| CC#N.O=C=S | 30.1 ± 0.4 | -21.3 ± 0.4 | retro-[2+2] cycloaddition |

Start: CO/C=C(\C)OC(C)C=O

| product | barrier (kcal/mol) | reaction energy (kcal/mol) | kind |
|---|---|---|---|
| C=C1O[C@@H](C)[C@H](O)[C@@H]1OC | 41.4 ± 0.4 | -13.7 ± 0.4 |  |
| C=CC=O.COCC(C)=O | 42.2 ± 0.5 | 4.1 ± 0.4 |  |
| C=C1O[C@@H](C)CO[C@H]1OC | 56.9 ± 0.4 | -6.8 ± 0.4 |  |
| C=C1O[C@@H](C)CO[C@@H]1OC | 57.0 ± 0.4 | -5.8 ± 0.4 |  |

Start: CSSCS.C[C@@H]1C2=C(O)[C@H]21

| product | barrier (kcal/mol) | reaction energy (kcal/mol) | kind |
|---|---|---|---|
| CSSCS[C@@H]1C(O)=C[C@@H]1C | 20.4 ± 0.8 | -71.6 ± 0.8 |  |

Start: C=C(O)C[C@@H](F)[C@@H](Cl)C#N

| product | barrier (kcal/mol) | reaction energy (kcal/mol) | kind |
|---|---|---|---|
| C[C@]1(O)C[C@@H](F)C(Cl)=C=N1 | 58.7 ± 0.7 | 35.5 ± 0.7 |  |
| CC(=O)C[C@@H](F)[C@@H](Cl)C#N | 58.9 ± 0.7 | -11.7 ± 0.7 | [1,3] hydrogen shift |
| C=C(O)C/C(F)=C/C#N.Cl | 67.6 ± 0.7 | 10.1 ± 0.7 | loss of hydrogen chloride |
| C=C(O)/C=C/F.N=C=CCl | 73.7 ± 0.7 | 49.2 ± 0.7 |  |
| C=C=C[C@@H](F)[C@@H](Cl)C#N.O | 79.4 ± 0.7 | 31.1 ± 0.7 | loss of water |
| C#CC[C@@H](F)[C@@H](Cl)C#N.O | 85.8 ± 0.7 | 30.4 ± 0.7 | loss of water |
| N=C1CC(O)=C[C@@H](F)[C@H]1Cl | 93.2 ± 0.8 | -10.8 ± 0.7 |  |
| C=C=O.C[C@@H](F)[C@@H](Cl)C#N | 94.2 ± 0.7 | 14.9 ± 0.7 | loss of ketene |

Start: C[C@@H]1O[C@H]1c1ccc(C#N)cc1

| product | barrier (kcal/mol) | reaction energy (kcal/mol) | kind |
|---|---|---|---|
| C/C=[O+]\[CH-]c1ccc(C#N)cc1 | 58.8 ± 2.2 | 35.9 ± 0.8 | ring opening |
| C=CC(O)c1ccc(C#N)cc1 | 63.5 ± 0.8 | -5.7 ± 0.8 |  |
| CCC(=O)c1ccc(C#N)cc1 | 65.2 ± 2.2 | -24.0 ± 0.8 |  |
| CC(=O)/C=C1/C=CC(C#N)=CC1 | 70.4 ± 0.8 | 2.8 ± 0.8 |  |

Start: FC(F)(F)O[C@@H]1O[C@@H]1Br

| product | barrier (kcal/mol) | reaction energy (kcal/mol) | kind |
|---|---|---|---|
| O=CC(Br)OC(F)(F)F | 42.0 ± 0.7 | -16.8 ± 0.7 |  |
| O=C(CBr)OC(F)(F)F | 62.5 ± 2.1 | -35.3 ± 0.6 |  |
| F[C@@H]1O[C@@H]1Br.O=C(F)F | 71.7 ± 0.6 | 9.2 ± 0.6 |  |

Start: C=C[C@@H]1O[C@@H]1S(C)(=O)=O

| product | barrier (kcal/mol) | reaction energy (kcal/mol) | kind |
|---|---|---|---|
| C=CCC(=O)S(C)(=O)=O | 54.6 ± 2.1 | -23.4 ± 0.6 |  |
| C=CC1OC1=S(C)(=O)O | 63.7 ± 0.6 | 56.2 ± 0.6 | [1,3] hydrogen shift |
| C=S1(=O)OC(C)C2OC21 | 70.1 ± 0.7 | 33.0 ± 0.6 |  |
| C=S1(=O)OCCC2OC21 | 76.5 ± 0.6 | 35.6 ± 0.6 |  |
| CS1(=O)(O)C=CC2OC21 | 82.0 ± 0.6 | 46.9 ± 0.6 |  |
| C[C@H]1CS(=O)(=O)[C@H]2O[C@@H]12 | 88.2 ± 0.6 | -20.4 ± 0.6 |  |
| O=S1(=O)CCC[C@@H]2O[C@@H]21 | 95.7 ± 0.6 | -20.4 ± 0.6 |  |

Start: CC(=O)[C@@H]1O[C@H]1c1ccc(N)cc1

| product | barrier (kcal/mol) | reaction energy (kcal/mol) | kind |
|---|---|---|---|
| CC(=O)C(=O)Cc1ccc(N)cc1 | 44.2 ± 2.2 | -21.3 ± 0.9 |  |
| CC(=O)CC(=O)c1ccc(N)cc1 | 62.4 ± 2.2 | -28.1 ± 0.9 |  |
| CC(=O)[C@@H]1O[C@H]1C1=CCC(=N)C=C1 | 80.7 ± 0.9 | 27.4 ± 0.9 | [1,3] hydrogen shift |

Start: O=C(O)[C@@H]1O[C@H]1C(F)(F)F

| product | barrier (kcal/mol) | reaction energy (kcal/mol) | kind |
|---|---|---|---|
| O=C1O[C@H]1[C@@H](O)C(F)(F)F | 43.3 ± 0.7 | 16.2 ± 0.7 |  |
| OC(O)=C1OC1C(F)(F)F | 76.6 ± 0.7 | 39.8 ± 0.7 | [1,3] hydrogen shift |
| O=C(C=C(O)O)C(F)(F)F | 82.8 ± 2.1 | -17.5 ± 0.7 |  |
| F.O=C(O)C1OC1=C(F)F | 89.7 ± 0.7 | 46.9 ± 0.7 | loss of hydrogen fluoride |

Start: NC(=O)[C@@H]1O[C@H]1O

| product | barrier (kcal/mol) | reaction energy (kcal/mol) | kind |
|---|---|---|---|
| NC(=O)C(O)C=O | 36.4 ± 0.5 | -18.9 ± 0.5 |  |
| N=C(O)[C@@H]1O[C@H]1O | 48.8 ± 0.5 | 12.9 ± 0.5 | [1,3] hydrogen shift |
| NC(=O)COC=O | 58.9 ± 0.5 | -24.9 ± 0.5 |  |
| NC(=O)CC(=O)O | 60.4 ± 2.1 | -41.5 ± 0.5 |  |
| N/C(O)=C/OC=O | 61.8 ± 0.5 | -0.5 ± 0.5 |  |
| N/C(O)=C/O[C]O | 61.9 ± 0.5 | 38.0 ± 0.5 |  |
| N/C(O)=C1\OC1O | 70.3 ± 0.5 | 37.6 ± 0.5 | [1,3] hydrogen shift |

Start: COC(=O)[C@@H]1O[C@@H]1CC(C)=O

| product | barrier (kcal/mol) | reaction energy (kcal/mol) | kind |
|---|---|---|---|
| CO[C@]1(O)OC(C)=C[C@H]2O[C@H]21 | 43.7 ± 0.4 | 14.4 ± 0.4 |  |
| C=C(C)OC(C=O)C(=O)OC | 50.2 ± 0.4 | 3.1 ± 0.4 |  |
| CO/C(O)=C/O/C=C\C(C)=O | 53.7 ± 0.4 | 21.3 ± 0.5 |  |
| COC(=O)[C@@H]1O[C@@H]1/C=C(/C)O | 68.8 ± 0.4 | 6.5 ± 0.4 | [1,3] hydrogen shift |
| CO/C(O)=C1\OC1CC(C)=O | 77.8 ± 0.5 | 41.0 ± 0.5 | [1,3] hydrogen shift |
| C=O.CC(=O)C[C@H]1O[C@H]1C=O | 81.8 ± 0.5 | 36.5 ± 0.4 | loss of formaldehyde |
| CC(=O)C[C@@H](O)[C@H]1COC1=O | 85.6 ± 0.4 | -15.6 ± 0.4 |  |

Start: CC(C)[C@@H]1O[C@H]1c1ccc(Cl)cc1

| product | barrier (kcal/mol) | reaction energy (kcal/mol) | kind |
|---|---|---|---|
| CC(C)=CC(O)c1ccc(Cl)cc1 | 63.9 ± 0.9 | -8.4 ± 0.9 |  |
| CC(C)CC(=O)c1ccc(Cl)cc1 | 65.4 ± 2.2 | -24.4 ± 0.9 |  |
| CC(C)C(=O)/C=C1/C=CC(Cl)=CC1 | 68.5 ± 0.9 | 3.2 ± 0.9 |  |